[R]C=C=O with pyridine ([4+2] cycloaddition): computed barriers for 6 substituents R (electronic energies, gas phase; relative to separate molecules; lowest routes found; ±0.04 eV)

R = methylsulfonyl: CS(=O)(=O)C=C=O.c1ccncc1 → CS(=O)(=O)[C@H]1C(=O)[C@H]2C=C[C@@H]1C=N2

| R | barrier relative to R = H (eV) | reaction energy (eV) |
|---|---|---|
| propargyl | -0.15 | -0.53 |
| isopropyl | -0.08 | -0.37 |
| methylsulfonyl | -0.21 | -0.34 |
| vinyl | -0.07 | -0.22 |
| chloro | -0.22 | -0.64 |
| H | 0.00 | -0.31 |
(R = H: 1.84 eV)